[4+2] cycloaddition: 12 computed examples (electronic energies, gas phase; relative to separate molecules; closed-shell steps only; machine-learned potential)

barrier in eV
- BrC1=NOC2=C1S2.C#CC(=C)NN → NNC1=C=C[C@@]23ON=C(Br)[C@]2(C1)S3: 0.04 ± 0.04
- CNCOC=S.FCC#CN=S → CNCOC1SN=C=C(CF)S1: 0.34 ± 0.09
- C=C1CC1=S.FCC#CON1OO1 → FCC1=C(ON2OO2)SC2=C(C1)C2: 0.84 ± 0.04
- C=C/C=C/N=N.NSCC=O → C=C[C@@H]1C=NN[C@H](CSN)O1: 1.02 ± 0.03
- C#CNCCl.C=C=C=C(N)N → NC1(N)C#CCC(NCCl)=C1: 1.26 ± 0.04
- C/N=C(\Cl)C#N.C=C=C=CSS → C/N=C(\Cl)C1=NC(SS)C#CC1: 1.31 ± 0.04
- C/N=C(\Cl)C#N.C=C=C=CSS → C/N=C(\Cl)C1=NCC#CC1SS: 1.35 ± 0.04
- C=C/C=C/N=N.NSCC=O → C=C[C@@H]1C=NNO[C@H]1CSN: 1.51 ± 0.03
- C#CC(=N)Cl.C=NC(F)CF → FCC(F)N1CC=C=C(Cl)N1: 1.60 ± 0.03
- C1=CCC=C1.COS(C)(=O)=O → COS1(C)(=O)OC2C=CC1C2: 2.78 ± 0.04
- C=CC(=C)C.CS(=O)(=O)OCS → CC1=CCOS(C)(=O)(OCS)C1: 2.90 ± 0.04
- CS(=O)(=O)OCS.c1c[nH]cn1 → CS1(=O)(OCS)OC2N=CC1N2: 3.31 ± 0.04